Computed barriers and reaction energies (gas phase, no zero-point energy; relative to the pair in contact; products in contact; closed-shell steps only)

C/C([O-])=[N:2]/[CH2:1]S(=O)(=O)Cl.O[OH:3]>>CC(=O)[NH:2][CH:1]=S(=O)([O-])Cl.O[OH:3]
broken C1-H4, H5-O3; formed N2-H5, H4-O3
barrier 23.3 ± 0.8 kcal/mol, ΔE 9.0 ± 0.8 kcal/mol

O=S(=O)(Cl)C/[N:1]=C(\[O-])[CH3:2].O[OH:3]>>O=S(=O)(Cl)C[NH:1]C([O-])=[CH2:2].O[OH:3]
broken C2-H5, H4-O3; formed N1-H4, H5-O3
barrier 34.0 ± 0.8 kcal/mol, ΔE 17.7 ± 0.8 kcal/mol

C=C[CH2:1][CH:2]=[O:3].[Cl-:4]>>C=C[CH-:1][CH:2]([OH:3])[Cl:4]
broken C1-H5; formed C2-Cl4, O3-H5
barrier 63.8 ± 0.4 kcal/mol, ΔE 47.0 ± 0.4 kcal/mol

C=[CH:1]C[CH:2]=O.[Cl-:3]>>C=[C:1](C[CH2:2][O-])[Cl:3]
broken C1-H4; formed C1-Cl3, C2-H4
barrier 84.3 ± 0.4 kcal/mol, ΔE 46.2 ± 0.4 kcal/mol

FC(F)(F)[O-:3].O=CC(=O)CC1[CH2:1][O:2]1>>O=CC(=O)CC([CH2:1][O:3]C(F)(F)F)[O-:2]
broken C1-O2; formed C1-O3
barrier 25.4 ± 0.9 kcal/mol, ΔE 15.8 ± 0.9 kcal/mol